Partners for NCCS: lowest calculated barriers found (gas phase, no zero-point energy; relative to separate molecules; products apart, ions in contact; closed-shell steps only)

- hydrogen bromide → [Br-].[H][H].[NH2+]=CCS (barrier 162 ± 2 kJ/mol, reaction energy +77 ± 2 kJ/mol)
- furan → NCCSC1C=CCO1 (barrier 167 ± 3 kJ/mol, reaction energy -9 ± 3 kJ/mol)
- 2-methoxybutadiene → CO/C(C)=C\CSCCN (barrier 197 ± 3 kJ/mol, reaction energy -72 ± 3 kJ/mol)
- hydrazine → N.NCCSN (barrier 220 ± 2 kJ/mol, reaction energy -93 ± 2 kJ/mol)
- water → N=CCS.O.[H][H] (barrier 304 ± 2 kJ/mol, reaction energy +127 ± 1 kJ/mol)